Calculated reaction path (gas phase, no zero-point energy; machine-learned potential, ±0.8 kcal/mol)

C[C@@H]1NC(=O)C(=C=O)C[C@@H]1O → C[C@@H]1N=C(O)C(=C=O)C[C@@H]1O ([1,3] hydrogen shift)

Reactant (Å):
C -2.40 -0.56 -0.23
C -1.06 -0.22 0.38
N -0.72 1.16 0.07
C 0.53 1.71 0.11
O 0.72 2.91 -0.03
C 1.62 0.73 0.27
C 2.84 1.23 0.15
O 3.91 1.63 0.04
C 1.37 -0.74 0.54
C 0.06 -1.14 -0.13
O 0.15 -1.13 -1.53
H -2.68 -1.58 0.03
H -2.36 -0.48 -1.31
H -3.18 0.11 0.15
H -1.12 -0.36 1.47
H -1.46 1.84 -0.01
H 2.18 -1.35 0.13
H 1.30 -0.94 1.61
H -0.19 -2.16 0.15
H 0.36 -0.23 -1.82

Transition state (Å), 44.4 kcal/mol above it:
C -2.42 -0.48 -0.52
C -1.16 -0.24 0.29
N -0.72 1.14 0.13
C 0.53 1.52 0.20
O 0.58 2.79 0.02
C 1.63 0.60 0.39
C 2.86 1.07 0.30
O 3.95 1.45 0.23
C 1.27 -0.85 0.65
C -0.01 -1.18 -0.12
O 0.21 -1.18 -1.51
H -2.77 -1.50 -0.38
H -2.23 -0.32 -1.57
H -3.20 0.20 -0.19
H -1.37 -0.43 1.35
H -0.71 2.46 -0.05
H 2.06 -1.51 0.31
H 1.11 -1.02 1.71
H -0.31 -2.20 0.13
H 0.40 -0.28 -1.78

Product (Å), at 10.9 kcal/mol:
C -2.44 -0.62 -0.46
C -1.16 -0.31 0.29
N -0.84 1.11 0.10
C 0.37 1.48 0.17
O 0.70 2.78 -0.00
C 1.52 0.61 0.39
C 2.74 1.13 0.35
O 3.81 1.55 0.32
C 1.26 -0.86 0.62
C -0.01 -1.23 -0.13
O 0.20 -1.22 -1.53
H -2.73 -1.66 -0.31
H -2.31 -0.46 -1.53
H -3.24 0.03 -0.11
H -1.33 -0.47 1.35
H -0.13 3.24 -0.16
H 2.09 -1.47 0.26
H 1.12 -1.06 1.68
H -0.29 -2.26 0.11
H 0.36 -0.31 -1.80

Changing bonds at start, saddle and product (Å; atoms numbered as listed): N3-H16 1.01, 1.33, 2.26; O5-H16 2.43, 1.33, 0.96